Calculated start, saddle point and product (gas phase, no zero-point energy; ±1.3 kcal/mol)

CSCBr.[F-] → CSCF.[Br-] (substitution at carbon)

10
reactant, positions in Å
C 0.131 1.024 0.864
Br 0.978 2.463 -0.247
S -1.356 0.376 0.164
C -0.634 -0.906 -0.885
H -0.101 1.531 1.792
H 0.886 0.196 0.959
H 0.202 -1.348 -0.323
H -0.288 -0.471 -1.821
H -1.420 -1.632 -1.090
F 1.604 -1.266 0.934

10
transition state, 13.6 kcal/mol above the reactant
C 0.279 0.758 0.837
Br 1.029 2.276 -0.728
S -1.212 0.134 0.225
C -0.545 -0.926 -1.062
H 0.203 1.458 1.643
H 1.160 0.153 0.770
H 0.102 -1.678 -0.617
H 0.007 -0.320 -1.780
H -1.385 -1.413 -1.556
F 0.364 -0.477 2.615

10
product, -26.9 kcal/mol relative to the reactant
C 0.088 0.501 1.328
Br 1.812 1.921 -1.599
S -1.352 -0.140 0.507
C -0.562 -0.894 -0.931
H -0.245 1.277 2.016
H 0.791 0.897 0.591
H 0.000 -1.776 -0.638
H 0.092 -0.160 -1.405
H -1.359 -1.183 -1.613
F 0.737 -0.477 2.092

Bond lengths, start to saddle to product (Å; atoms in order): C1-Br2 2.01, 2.30, 3.68; C1-F10 2.72, 2.17, 1.40


C=C1N=C=C(F)C1CC → C=C=N[C]/C(F)=C\CC (ring opening)

17
reactant, positions in Å
C 1.073 -0.875 2.159
C 1.284 -0.426 0.910
N 2.432 -0.774 0.179
C 2.349 -0.138 -0.960
C 1.196 0.581 -1.151
F 0.927 1.420 -2.136
C 0.326 0.406 0.060
C -1.019 -0.290 -0.170
C -1.958 0.516 -1.055
H 1.819 -1.482 2.647
H 0.162 -0.637 2.688
H 0.147 1.390 0.507
H -1.479 -0.460 0.806
H -0.829 -1.273 -0.605
H -1.538 0.665 -2.049
H -2.914 0.008 -1.165
H -2.147 1.500 -0.624

17
transition state, 30.6 kcal/mol above the reactant
C 1.349 -0.709 2.399
C 1.352 -0.488 1.098
N 1.966 -0.930 -0.011
C 2.099 -0.168 -1.020
C 1.200 0.913 -0.962
F 1.540 2.102 -1.450
C 0.049 0.785 -0.178
C -0.975 -0.324 -0.261
C -2.083 0.060 -1.239
H 2.073 -1.374 2.853
H 0.643 -0.192 3.030
H -0.386 1.745 0.092
H -1.402 -0.496 0.728
H -0.503 -1.253 -0.573
H -1.682 0.205 -2.242
H -2.838 -0.725 -1.284
H -2.573 0.984 -0.936

17
product, -2.8 kcal/mol relative to the reactant
C 1.637 -2.287 2.118
C 1.748 -1.353 1.199
N 1.852 -0.492 0.347
C 2.146 0.345 -0.548
C 1.216 1.405 -0.869
F 1.829 2.444 -1.478
C -0.122 1.452 -0.773
C -1.018 0.424 -0.160
C -2.323 0.291 -0.936
H 2.403 -3.040 2.233
H 0.779 -2.315 2.775
H -0.599 2.315 -1.228
H -1.238 0.709 0.873
H -0.515 -0.540 -0.111
H -2.132 -0.009 -1.966
H -2.972 -0.454 -0.480
H -2.861 1.239 -0.957

Bond lengths, start to saddle to product (Å; atoms in order): C2-C7 1.53, 2.22, 3.91